Lowest calculated barriers found (gas phase, no zero-point energy; products apart; closed-shell steps only; machine-learned potential)

{
 "reactant": "NC(=O)CC(=O)CO",
 "reactions_kj_mol": [
  {
   "product": "NC1(O)CC(=O)CO1",
   "barrier": 177,
   "reaction_energy": 41,
   "error": 2
  },
  {
   "product": "C=C(O)CO.N=C=O",
   "barrier": 197,
   "reaction_energy": 120,
   "error": 2,
   "type": "loss of isocyanic acid"
  },
  {
   "product": "N=C(O)CC(=O)CO",
   "barrier": 199,
   "reaction_energy": 56,
   "error": 2,
   "type": "[1,3] hydrogen shift"
  },
  {
   "product": "N.O=C1COC(=O)C1",
   "barrier": 207,
   "reaction_energy": 49,
   "error": 2,
   "type": "loss of ammonia"
  },
  {
   "product": "NC1(O)C/C(=C/O)O1",
   "barrier": 223,
   "reaction_energy": 154,
   "error": 2
  },
  {
   "product": "NC(=O)/C=C(/O)CO",
   "barrier": 255,
   "reaction_energy": 32,
   "error": 2,
   "type": "[1,3] hydrogen shift"
  },
  {
   "product": "C=C(N)O.C=O.[C-]#[O+]",
   "barrier": 256,
   "reaction_energy": 208,
   "error": 2
  },
  {
   "product": "[NH3+]/C([O-])=C\\C(=O)CO",
   "barrier": 267,
   "reaction_energy": 84,
   "error": 2,
   "type": "[1,3] hydrogen shift"
  },
  {
   "product": "NC(=O)C/C(O)=C\\O",
   "barrier": 296,
   "reaction_energy": 45,
   "error": 2,
   "type": "[1,3] hydrogen shift"
  },
  {
   "product": "CC(=O)CO.N=C=O",
   "barrier": 373,
   "reaction_energy": 65,
   "error": 3,
   "type": "loss of isocyanic acid"
  }
 ]
}


{
 "reactant": "O=C(CO)CB(O)O",
 "reactions_kj_mol": [
  {
   "product": "OB(O)CC1(O)CO1",
   "barrier": 254,
   "reaction_energy": 104,
   "error": 2
  },
  {
   "product": "OC/C(O)=C/B(O)O",
   "barrier": 278,
   "reaction_energy": 35,
   "error": 2,
   "type": "[1,3] hydrogen shift"
  },
  {
   "product": "O/C=C(/O)CB(O)O",
   "barrier": 308,
   "reaction_energy": 80,
   "error": 2,
   "type": "[1,3] hydrogen shift"
  },
  {
   "product": "C=C=O.CO.O=BO",
   "barrier": 366,
   "reaction_energy": 260,
   "error": 2
  },
  {
   "product": "C=O.O=CCB(O)O",
   "barrier": 465,
   "reaction_energy": 113,
   "error": 2,
   "type": "loss of formaldehyde"
  }
 ]
}


{
 "reactant": "CC(=O)OC(O)C(C)=O",
 "reactions_kj_mol": [
  {
   "product": "CC(=O)C=O.CC(=O)O",
   "barrier": 89,
   "reaction_energy": 55,
   "error": 2,
   "type": "loss of acetic acid"
  },
  {
   "product": "C=C1O[C@](C)(O)O[C@H]1O",
   "barrier": 224,
   "reaction_energy": 69,
   "error": 2
  },
  {
   "product": "C=C1O[C@H](O)[C@](C)(O)O1",
   "barrier": 230,
   "reaction_energy": 79,
   "error": 2
  },
  {
   "product": "CC1=C(O)OC(C)(O)O1",
   "barrier": 235,
   "reaction_energy": 84,
   "error": 2
  }
 ]
}


{
 "reactant": "O=C(O)CCC(=O)CO",
 "reactions_kj_mol": [
  {
   "product": "O=C1CCC(O)(CO)O1",
   "barrier": 200,
   "reaction_energy": -7,
   "error": 2
  },
  {
   "product": "OCC1=CCC(O)(O)O1",
   "barrier": 214,
   "reaction_energy": 92,
   "error": 2
  },
  {
   "product": "OCC1(O)CC=C(O)O1",
   "barrier": 236,
   "reaction_energy": 103,
   "error": 2
  },
  {
   "product": "O/C=C1\\CCC(O)(O)O1",
   "barrier": 248,
   "reaction_energy": 95,
   "error": 2
  },
  {
   "product": "O=C(O)CC/C(O)=C\\O",
   "barrier": 303,
   "reaction_energy": 69,
   "error": 2,
   "type": "[1,3] hydrogen shift"
  },
  {
   "product": "O=C(O)C/C=C(/O)CO",
   "barrier": 304,
   "reaction_energy": 67,
   "error": 2,
   "type": "[1,3] hydrogen shift"
  },
  {
   "product": "C=O.CCC(=O)O.[C-]#[O+]",
   "barrier": 325,
   "reaction_energy": 113,
   "error": 2
  },
  {
   "product": "O=C1CCC(O)(O)C1O",
   "barrier": 334,
   "reaction_energy": 32,
   "error": 9
  },
  {
   "product": "O.O=C=CCC(=O)CO",
   "barrier": 350,
   "reaction_energy": 171,
   "error": 2,
   "type": "loss of water"
  },
  {
   "product": "CCC(=O)CO.O=C=O",
   "barrier": 351,
   "reaction_energy": -16,
   "error": 2,
   "type": "loss of carbon dioxide"
  },
  {
   "product": "C=O.O=CCCC(=O)O",
   "barrier": 454,
   "reaction_energy": 113,
   "error": 2,
   "type": "loss of formaldehyde"
  }
 ]
}


{
 "reactant": "COC(=O)CC(=O)C(O)S",
 "reactions_kj_mol": [
  {
   "product": "COC(=O)C[C@]1(O)S[C@@H]1O",
   "barrier": 146,
   "reaction_energy": 25,
   "error": 3
  },
  {
   "product": "COC(=O)CC(=O)C=S.O",
   "barrier": 151,
   "reaction_energy": 67,
   "error": 3,
   "type": "loss of water"
  },
  {
   "product": "CO[C@]1(O)CC(=O)[C@H](O)S1",
   "barrier": 169,
   "reaction_energy": 45,
   "error": 3
  },
  {
   "product": "CO[C@]1(O)CC(=O)[C@H](S)O1",
   "barrier": 181,
   "reaction_energy": 38,
   "error": 3
  },
  {
   "product": "CO[C@]1(O)CC(=O)[C@@H](S)O1",
   "barrier": 185,
   "reaction_energy": 42,
   "error": 3
  },
  {
   "product": "COC(=O)CC(=O)C=O.S",
   "barrier": 230,
   "reaction_energy": 70,
   "error": 3,
   "type": "loss of hydrogen sulfide"
  },
  {
   "product": "CO/C(O)=C/C(=O)C(O)S",
   "barrier": 261,
   "reaction_energy": 26,
   "error": 3,
   "type": "[1,3] hydrogen shift"
  },
  {
   "product": "COC(=O)C/C(O)=C(\\O)S",
   "barrier": 294,
   "reaction_energy": 28,
   "error": 3,
   "type": "[1,3] hydrogen shift"
  }
 ]
}


{
 "reactant": "CN(C)CC(=O)C(O)c1cccs1",
 "reactions_kj_mol": [
  {
   "product": "CN(C)CC(=O)C(O)=C=C/C=C\\S",
   "barrier": 416,
   "reaction_energy": 192,
   "error": 4
  },
  {
   "product": "CN(C)CC=O.O=Cc1cccs1",
   "barrier": 417,
   "reaction_energy": 78,
   "error": 4
  }
 ]
}